[R]C([O-])CC=C ([1,2] hydrogen shift): calculated barriers against R (gas phase, electronic energies; closed-shell steps only; lowest routes found; from a machine-learned potential)

R = propynyl: C=CCC([O-])C#CC → C=CCC(O)=C=[C-]C

barrier, kJ/mol
C=CCC([O-])c1ccc(OC)cc1 → C=CC[C-](O)c1ccc(OC)cc1: 224 ± 2
C=CCC([O-])C#CC → C=CCC(O)=C=[C-]C: 215 ± 2
C=CCC([O-])c1ccncc1 → C=CCC(O)=C1C=C[N-]C=C1: 214 ± 3
C=CCC([O-])C(C)C → C=CC[C-](O)C(C)C: 255 ± 1
C=CCC([O-])c1ccc(Cl)cc1 → C=CC[C-](O)c1ccc(Cl)cc1: 222 ± 4
C=CCC(C)[O-] → C=CC[C-](C)O: 245 ± 1
C=CCC([O-])c1ccc(N)cc1 → C=CC[C-](O)c1ccc(N)cc1: 222 ± 4
C=CCC([O-])C#N → C=CC[C-](O)C#N: 215 ± 2
C=CCC([O-])CC(=O)O → C=CC[C-](O)CC(=O)O: 261 ± 2
C=CCC([O-])S(C)(=O)=O → C=CCC(O)=S(C)(=O)[O-]: 242 ± 3
C=CCC([O-])P(C)C → C=CC[C-](O)P(C)C: 239 ± 3
C=CCC([O-])SC → C=CC[C-](O)SC: 267 ± 2
C=CCC([O-])c1ccccc1 → C=CC[C-](O)c1ccccc1: 212 ± 2
C=CCC([O-])O → C=CC[C-](O)O: 276 ± 1
C=CCC([O-])C(=O)OC → C=CC/C(O)=C(\[O-])OC: 201 ± 2
C=CCC([O-])C(=O)O → C=CC/C(O)=C(\[O-])O: 199 ± 2
C=CCC([O-])CC#N → C=CC[C-](O)CC#N: 250 ± 2
C=CCC([O-])S(C)=O → C=CC/C(O)=S(/C)[O-]: 266 ± 3
C=CCC([O-])c1ccc(C(F)(F)F)cc1 → C=CC[C-](O)c1ccc(C(F)(F)F)cc1: 200 ± 5
C=CCC([O-])c1ccc(C)cc1 → C=CC[C-](O)c1ccc(C)cc1: 218 ± 2
C=CCC([O-])c1ccco1 → C=CC[C-](O)c1ccco1: 224 ± 2
C=CCC([O-])c1cccs1 → C=CC[C-](O)c1cccs1: 211 ± 3
C=CCC[O-] → C=CC[CH-]O: 246 ± 1
C=CCC([O-])CC=C → C=CC[C-](O)CC=C: 247 ± 1
C=CCC([O-])Cc1ccccc1 → C=CC[C-](O)Cc1ccccc1: 248 ± 2
C=CCC([O-])CF → C=CC[C-](O)CF: 250 ± 2
C#CC([O-])CC=C → [CH-]=C=C(O)CC=C: 212 ± 1
C=CCC([O-])COC → C=CC[C-](O)COC: 245 ± 2
C=CCC([O-])c1ccc(F)cc1 → C=CC[C-](O)c1ccc(F)cc1: 222 ± 4
C=CCC([O-])C(F)(F)F → C=CC[C-](O)C(F)(F)F: 235 ± 3